Reactions found by calculation (gas phase, no zero-point energy; products apart; from a machine-learned potential, ±3 kJ/mol)

reactant: NO[C:2](N1NC1=O)([NH:1]N)[Cl:3]
product: NO/[C:2](N1NC1=O)=[N:1]/N.[ClH:3]
bonds: broken N1–H4, C2–Cl3; formed Cl3–H4
barrier: 86 kJ/mol
reaction energy: 43 kJ/mol

reactant: NNC(Cl)(O[NH2:1])N1[NH:2][C:3]1=O
product: NNC1(Cl)O[NH:1][C:3](=O)N1[NH2:2]
bonds: broken N1–H4, N2–C3; formed N1–C3, N2–H4
barrier: 147 kJ/mol
reaction energy: -185 kJ/mol

reactant: NOC(Cl)(N[NH2:1])N1N[C:2]1=[O:3]
product: NO[C@@]1(Cl)N[NH:1][C@@:2]2([OH:3])NN12
bonds: broken N1–H4; formed N1–C2, O3–H4
barrier: 160 kJ/mol
reaction energy: -40 kJ/mol

reactant: NNC(Cl)(ON)[N:1]1[NH:2][C:3]1=O
product: NNC(Cl)(ON)[NH:1][N:2]=[C:3]=O
bonds: broken N1–C3, N2–H4; formed N1–H4
barrier: 164 kJ/mol
reaction energy: -97 kJ/mol